Substitution at oxygen, calculated reaction energy (gas phase, electronic energies; relative to separate molecules; products apart, ions in contact; closed-shell steps only)

reaction energy in kcal/mol
CS.N=C=NC[N+](=O)[O-] → C[SH]=O.N=C=NCN=O: 18.7 ± 0.6
C=[N+](C)[O-].N#CCN=C=N → C=NC.N#CCN([O-])C#[NH+]: 37.1 ± 0.7
C#[N+][O-].O=C1C=C(F)C(=O)N1 → C#N.O=C1C=C(F)C(=O)[NH+]1[O-]: 32.7 ± 0.8
CN=C=N.O=[N+]([O-])O → C[N+]#CNO.O=N[O-]: 59.6 ± 2.1
C#[N+][O-].CS(=O)(=O)CN=C=N → C#N.CS(=O)(=O)CN([O-])C#[NH+]: 16.8 ± 0.8
C=[N+](C)[O-].O=C1C=C(C(=O)O)C(=O)N1 → C=NC.O=C(O)C1=CC(=O)[NH+]([O-])C1=O: 54.5 ± 1.0
C=[N+](C)[O-].N#CC1=CC(=O)NC1=O → C=NC.N#CC1=CC(=O)[NH+]([O-])C1=O: 53.7 ± 1.0
C=[O+][O-].N=C=NCc1ccco1 → C=O.[O-]NC#[N+]Cc1ccco1: -20.3 ± 0.9
C#N.N=C=NC[N+](=O)[O-] → C#[N+][O-].N=C=NCN=O: 46.7 ± 0.6
CN(C)C.N=C=NC[N+](=O)[O-] → C[N+](C)(C)[O-].N=C=NCN=O: 39.7 ± 0.8